Computed activation energies (gas phase, no zero-point energy; relative to separate molecules; closed-shell steps only)

From N#COC(=S)CCl

| product | barrier (kcal/mol) | kind |
|---|---|---|
| N#CSC(=O)CCl | 30.3 ± 0.5 | [1,3] shift of a group |
| O=C=NC(=S)CCl | 39.4 ± 0.5 | [1,3] shift of a group |
| N=C=O.S=C=CCl | 40.4 ± 0.5 | loss of isocyanic acid |
| N#COC1(Cl)CS1 | 59.0 ± 0.5 |  |
| C=C(OC#N)SCl | 61.2 ± 2.1 | [1,3] shift of a group |
| N#CO/C(S)=C\Cl | 63.0 ± 0.5 | [1,3] hydrogen shift |

From ON1CCC(=S)OC1

| product | barrier (kcal/mol) | kind |
|---|---|---|
| ON1CC=C(S)OC1 | 57.0 ± 0.6 | [1,3] hydrogen shift |
| SC12CCN(CO1)O2 | 58.3 ± 0.6 |  |
| O.S=C1CC=NCO1 | 61.1 ± 0.6 | loss of water |
| OCN1CCC(=S)O1 | 61.3 ± 0.7 |  |
| O.S=C1CCN=CO1 | 63.9 ± 0.6 | loss of water |
| O=CN(O)CCC=S | 65.9 ± 0.6 |  |
| OCN1COC(=S)C1 | 85.9 ± 0.8 |  |
| CCC(=S)OCN=O | 111.0 ± 0.6 |  |

From C=C/C=C(/C)CN(C)CC

| product | barrier (kcal/mol) | kind |
|---|---|---|
| C/C=C\C(C)=C\N(C)CC | 40.8 ± 0.7 | [1,5] hydrogen shift |
| CCN(C)CC1(C)C=CC1 | 48.5 ± 0.7 | ring closure (ring of 4) |
| C=CCC(=C)C.C=NCC | 62.2 ± 0.8 |  |
| C=C.C=C/C=C(/C)CNC | 70.7 ± 0.7 | loss of ethylene |

From O=C(S)NC(Cl)N1C=NCC1

| product | barrier (kcal/mol) | kind |
|---|---|---|
| O=C(S)N/C=[N+]1\C=NCC1.[Cl-] | 17.4 ± 0.8 | dissociation |
| OC(=S)NC(Cl)N1C=NCC1 | 31.6 ± 0.8 | [1,3] hydrogen shift |
| NC(Cl)N1C=NCC1.O=C=S | 42.1 ± 0.8 |  |
| [O-]/C(S)=N\C(Cl)[NH+]1C=NCC1 | 48.6 ± 0.8 | [1,3] hydrogen shift |
| O/C(S)=N/C(Cl)N1C=NCC1 | 49.4 ± 0.8 | [1,3] hydrogen shift |
| O=C=NC(Cl)N1C=NCC1.S | 52.6 ± 0.8 | loss of hydrogen sulfide |
| C/C=N\C=N\C(Cl)NC(=O)S | 80.5 ± 0.8 |  |

From C=C(C)/N=C(\C)CCC

| product | barrier (kcal/mol) | kind |
|---|---|---|
| C=C(CCC)N=C(C)C | 41.4 ± 0.6 | [1,5] hydrogen shift |
| C.C=C=NC(=C)CCC | 85.7 ± 0.6 | loss of methane |
| C.C=C=N/C(C)=C\CC | 107.6 ± 0.7 | loss of methane |

From C[S+]=C=C1[BH2-]C1(C)O

| product | barrier (kcal/mol) | kind |
|---|---|---|
| BC(C)=C=C(O)SC | 62.2 ± 0.6 |  |
| C[C@]1(O)[BH2-][C@@]1(C)C#[S+] | 62.9 ± 0.6 | [1,3] shift of a group |
| C.C[S+]=C=C=C1[BH2-]O1 | 96.8 ± 0.6 | loss of methane |

From C=CC(Br)=C=O.N/C=C(/O)F

| product | barrier (kcal/mol) | kind |
|---|---|---|
| C[C@H](C(Br)=C=O)[C@@H](N)C(=O)F | 15.4 ± 0.8 | addition |
| N[C@H]1CC=C(Br)C(=O)[C@@]1(O)F | 19.7 ± 0.8 | [4+2] cycloaddition |
| C=C/C(Br)=C(/O)C(O)(F)C=N | 25.5 ± 0.8 | addition |

From CC/C=C(\NC)NO

| product | barrier (kcal/mol) | kind |
|---|---|---|
| CCC/C(=N/O)NC | 45.0 ± 0.6 | [1,3] hydrogen shift |
| CC/C=C(/[N-]O)[NH2+]C | 48.7 ± 0.6 | [1,3] hydrogen shift |
| CCC/C(=N/C)NO | 59.2 ± 0.6 | [1,3] hydrogen shift |
| C.C=C/C(=N/C)NO | 66.4 ± 0.6 | loss of methane |